Lowest calculated barriers found (gas phase, electronic energies; products apart; closed-shell steps only)

C=CCCC(=O)[SiH](N)O
* C=CCOC(=C)[SiH](N)O, barrier 198 ± 3 kJ/mol, reaction energy +62 ± 3 kJ/mol  ([3,3] sigmatropic shift)
* C[C@@H]1CCC(=O)[Si@]1(N)O, barrier 218 ± 3 kJ/mol, reaction energy -85 ± 3 kJ/mol
* N[SiH](O)C1(O)CC=CC1, barrier 239 ± 3 kJ/mol, reaction energy -34 ± 3 kJ/mol
* N[SiH]1OCCCCC1=O, barrier 267 ± 3 kJ/mol, reaction energy -28 ± 3 kJ/mol
* C[C@@H]1CC=C([Si@H](N)O)O1, barrier 267 ± 3 kJ/mol, reaction energy -38 ± 3 kJ/mol
* C=CCC/C(O)=[Si](/N)O, barrier 271 ± 3 kJ/mol, reaction energy +169 ± 3 kJ/mol  ([1,3] hydrogen shift)
* O=C1CCCCN[SiH]1O, barrier 285 ± 3 kJ/mol, reaction energy -38 ± 3 kJ/mol
* C=CC/C=C(/O)[SiH](N)O, barrier 287 ± 3 kJ/mol, reaction energy +23 ± 3 kJ/mol  ([1,3] hydrogen shift)

---

C=C(C)/C(Cl)=C/CNS
* CC1=C(Cl)C(CNS)C1, barrier 178 ± 3 kJ/mol, reaction energy +24 ± 3 kJ/mol  (ring closure (ring of 4))
* C=CC(Cl)C(=C)C.N=S, barrier 214 ± 3 kJ/mol, reaction energy +154 ± 9 kJ/mol
* CC(C)=C(Cl)C1CN1S, barrier 305 ± 3 kJ/mol, reaction energy +54 ± 3 kJ/mol
* C=C/C(Cl)=C(/C)CNS, barrier 340 ± 3 kJ/mol, reaction energy +7 ± 3 kJ/mol  ([1,5] shift of a group)

---

CO[Si](C)(C)C(C)O
* CO[Si](C)(O)C(C)C, barrier 260 ± 2 kJ/mol, reaction energy -159 ± 2 kJ/mol
* C=C[Si](C)(C)OC.O, barrier 272 ± 2 kJ/mol, reaction energy +41 ± 2 kJ/mol  (loss of water)
* COC(C)[Si](C)(C)O, barrier 345 ± 2 kJ/mol, reaction energy -15 ± 2 kJ/mol
* C.C=[Si](OC)C(C)O, barrier 375 ± 2 kJ/mol, reaction energy +228 ± 2 kJ/mol  (loss of methane)

---

CCSC(C)(C)OC
* C=C(C)SCC.CO, barrier 276 ± 2 kJ/mol, reaction energy +74 ± 2 kJ/mol  (loss of methanol)
* CC(C)=S.CCOC, barrier 320 ± 2 kJ/mol, reaction energy +85 ± 2 kJ/mol
* C=C.COC(C)(C)S, barrier 322 ± 2 kJ/mol, reaction energy +104 ± 2 kJ/mol  (loss of ethylene)
* C=O.CCSC(C)C, barrier 350 ± 9 kJ/mol, reaction energy +55 ± 2 kJ/mol  (loss of formaldehyde)
* CCCSC(C)(C)O, barrier 439 ± 9 kJ/mol, reaction energy -49 ± 2 kJ/mol